Calculated relative energies of isomers, kcal/mol (gas phase, electronic energies; best shapes found; ±0.7 kcal/mol)

| isomer | energy |
|---|---|
| CS(=O)CC(=O)CNN=O | 0.0 |
| CSCC(=O)CN[N+](=O)[O-] | 7.9 |
| CSCC(=O)C/N=[N+](\[O-])O | 17.6 |
| CSCC(=O)CO[N+](=N)[O-] | 25.0 |

| isomer | energy |
|---|---|
| C=CC(=S)CS/N=C(\C)N | 0.0 |
| C=CC(=S)CSNC(C)=N | 0.7 |
| C=C/C(S)=C\S/N=C(\C)N | 0.8 |
| CC(=[NH2+])N1CC=C([S-])CS1 | 17.2 |